Isomers by computed energy, kcal/mol (gas phase, electronic energies; best shapes found; ±0.5 kcal/mol)

| isomer | energy |
|---|---|
| O=C(Cl)CS | 0 |
| O=C(S)CCl | 1 |
| OCC(=S)Cl | 14 |
| SC1(Cl)CO1 | 34 |